Lowest calculated barriers found (gas phase, no zero-point energy; reactants and products apart)

# C#CSC(F)/C=C/C

| product | barrier (kJ/mol) | reaction energy (kJ/mol) | kind |
|---|---|---|---|
| CC(C=C=S)/C=C\F | 92 ± 2 | -62 ± 2 | [3,3] sigmatropic shift |
| CC(C=C=S)/C=C/F | 94 ± 2 | -61 ± 2 | [3,3] sigmatropic shift |
| C=C=S.CC=C=CF | 234 ± 2 | +99 ± 2 |  |
| C#CSC=C=CC.F | 292 ± 2 | +102 ± 2 | loss of hydrogen fluoride |

# C=CNC(F)=C=S

| product | barrier (kJ/mol) | reaction energy (kJ/mol) | kind |
|---|---|---|---|
| FC1=C([S-])CC=[NH+]1 | 70 ± 2 | -49 ± 2 | ring closure (ring of 5) |
| C=C/N=C(\F)C=S | 198 ± 9 | -89 ± 2 | [1,3] hydrogen shift |
| C=CN=C=C=S.F | 243 ± 9 | +68 ± 9 | loss of hydrogen fluoride |

# CC(=N\N)/C(P)=C(/C)CO

| product | barrier (kJ/mol) | reaction energy (kJ/mol) | kind |
|---|---|---|---|
| C/C(=N\N)[C@H]1P[C@@]1(C)CO | 220 ± 9 | -22 ± 3 |  |
| C/C(=C\O)[C@]1(P)[C@@H](C)N1N | 263 ± 3 | +102 ± 3 |  |
| C/C(CO)=C(\P)[C-](C)[NH+]=N | 297 ± 3 | +87 ± 3 | [1,2] hydrogen shift |
| C/C=C(P)/C(C)=N/N.C=O | 389 ± 3 | +86 ± 3 | loss of formaldehyde |

# CC1=C(C(O)O)C2(CO2)C1

| product | barrier (kJ/mol) | reaction energy (kJ/mol) | kind |
|---|---|---|---|
| C=C(C)/C(=C1\CO1)C(O)O | 162 ± 2 | +11 ± 2 | ring opening |
| CC1=C(C=O)C2(CO2)C1.O | 181 ± 2 | +38 ± 2 | loss of water |
| CC1=C(C(O)O)C(CO)=C1 | 268 ± 2 | +88 ± 2 |  |
| CC1=CC2(CO2)/C1=C\O.O | 339 ± 2 | +78 ± 2 | loss of water |

# C=C(F)CBr.COC(O)OC

| product | barrier (kJ/mol) | reaction energy (kJ/mol) | kind |
|---|---|---|---|
| COC(OC)OC(C)(F)CBr | 202 ± 3 | -97 ± 3 | addition |
| COC(OC)OCC(F)CBr | 258 ± 3 | -53 ± 3 | addition |
| C=CCBr.COC(O)(F)OC | 274 ± 4 | -54 ± 3 |  |
| CO[C@H](O)OC[C@@](C)(F)CBr | 369 ± 3 | -123 ± 3 |  |

# C#CC(=O)OCP

| product | barrier (kJ/mol) | reaction energy (kJ/mol) | kind |
|---|---|---|---|
| C#CC(=O)O.C=P | 178 ± 2 | +58 ± 2 |  |
| C=C=C=O.O=CP | 232 ± 2 | +119 ± 2 |  |
| O=C=C=COCP | 287 ± 2 | +25 ± 2 | [1,3] shift of a group |
| C#C.C=P.O=C=O | 300 ± 2 | +21 ± 2 |  |

# COCCOPCN

| product | barrier (kJ/mol) | reaction energy (kJ/mol) | kind |
|---|---|---|---|
| COCCO[P-]C[NH3+] | 196 ± 2 | +147 ± 2 | [1,3] hydrogen shift |
| C=COC.NCPO | 294 ± 2 | +37 ± 2 |  |
| C=COPCN.CO | 319 ± 2 | +60 ± 2 | loss of methanol |
| CO.NC1CCOP1 | 388 ± 9 | -17 ± 2 | loss of methanol |

# CN(S)OC=S

| product | barrier (kJ/mol) | reaction energy (kJ/mol) | kind |
|---|---|---|---|
| CN=S.O=CS | 64 ± 2 | -40 ± 9 |  |
| CN(S)SC=O | 92 ± 9 | -142 ± 2 | [1,3] shift of a group |
| C=NS.O=CS | 104 ± 2 | -98 ± 2 |  |

# C=C=N/C=C/S.O=C1ONC1O

| product | barrier (kJ/mol) | reaction energy (kJ/mol) | kind |
|---|---|---|---|
| C=C=N[C@H](C=S)[C@@]1(O)ON[C@@H]1O | 124 ± 4 | -16 ± 4 | addition |
| C=C=N/C=C/SC(=O)C(O)NO | 128 ± 4 | -88 ± 4 |  |
| C=C=N[C@H](C=S)O[C@@H]1ON[C@H]1O | 202 ± 4 | +50 ± 4 | addition |
| C=C=NC[C@H](S)O[C@H]1NOC1=O | 216 ± 4 | -60 ± 4 | addition |

# C=C1CCCC1=C(C)C

| product | barrier (kJ/mol) | reaction energy (kJ/mol) | kind |
|---|---|---|---|
| C=C(C)C1=C(C)CCC1 | 152 ± 2 | -11 ± 2 | [1,5] hydrogen shift |
| CC1(C)CC2=C1CCC2 | 225 ± 2 | +76 ± 2 | ring closure (ring of 4) |
| C=C1[C@H]2CC[C@@]12C(C)C | 383 ± 9 | +167 ± 2 |  |

# C/C=C1/OCCC1(P)O[SiH3]

| product | barrier (kJ/mol) | reaction energy (kJ/mol) | kind |
|---|---|---|---|
| C/C=C1/OCCC1=P.O[SiH3] | 226 ± 3 | +30 ± 3 |  |
| C/C=C1/OCC=C1P.O[SiH3] | 250 ± 3 | +33 ± 3 |  |
| C[C@H]1[SiH2]O[C@]2(P)CCO[C@H]12 | 283 ± 3 | -85 ± 3 |  |
| C/C=C(/OCC)C(=P)O[SiH3] | 365 ± 3 | +44 ± 3 |  |

# NC1(O)CNC1

| product | barrier (kJ/mol) | reaction energy (kJ/mol) | kind |
|---|---|---|---|
| N.O=C1CNC1 | 184 ± 2 | +39 ± 2 | loss of ammonia |
| NC12CN1C2.O | 252 ± 2 | +141 ± 2 | loss of water |
| N=C1CNC1.O | 252 ± 2 | +64 ± 2 | loss of water |
| CNCC(N)=O | 253 ± 2 | -124 ± 2 |  |
| NC1=CNC1.O | 271 ± 2 | +91 ± 2 | loss of water |